Computed reactions and their energies (gas phase, electronic energies; reactants and products apart; closed-shell steps only; from a machine-learned potential)

product, reaction energy (kcal/mol)

Reactions of CCC1(C)C=CCOC1(C)C
C=C.CC1=CCCOC1(C)C	22.9 ± 0.5  (loss of ethylene)
C.CCC1=CC=COC1(C)C	12.6 ± 0.4  (loss of methane)
C=C(C)OC/C=C\C(C)CC	21.2 ± 0.5
Reactions of CCCC(=C=NN)C=C=O
CCCC1=CC(=O)/C1=N\N	-16.8 ± 0.7  (ring closure (ring of 4))
CCC/C(C#N)=C/C(N)=O	-69.4 ± 0.7  ([1,5] shift of a group)
NN=C=C1CCCC(=O)C1	-23.2 ± 0.7
Reactions of C[C@]1(F)CCO[C@@H](Cl)S1
CC1=CCOC(Cl)S1.F	15.8 ± 0.6  (loss of hydrogen fluoride)
CC(F)(CCCl)SC=O	-2.6 ± 0.6
C=C(F)CCOC(S)Cl	22.6 ± 0.6
C/C(F)=C\COC(S)Cl	22.3 ± 0.6
CCC(C)(F)SC(=O)Cl	-10.6 ± 0.6
Reactions of CSC(=O)CCl.O=C1SOC([O-])=C=[S+]1
CSC(=O)[C@H](Cl)[C@@H]1SC(=O)SOC1=O	-75.8 ± 1.0  (addition)
CS/C(=C/Cl)OC1(O)SOC([O-])=C=[S+]1	15.9 ± 1.0  (addition)
Reactions of CC(N)CSO
CC(N)C=S.O	3.2 ± 0.4  (loss of water)
C=C(C)N.OS	21.6 ± 0.4
C/C=C\SO.N	16.3 ± 0.4  (loss of ammonia)
C=CCSO.N	19.2 ± 0.4  (loss of ammonia)
CCC(N)[OH+][S-]	33.5 ± 0.4
CC(=N)CSO.[H][H]	26.4 ± 0.4  (loss of hydrogen)
Reactions of COCC(=N)O.O=C1NC(Cl)O1
COCC(=O)NC1NC(=O)O1.Cl	-19.6 ± 0.8
CO/C=C(/O)N[C@]1(O)N[C@@H](Cl)O1	15.9 ± 0.8  (addition)
COC/C(O)=N\C(=O)OC(N)Cl	-20.2 ± 0.8